Calculated barriers (gas phase, electronic energies; ±0.9 kcal/mol)

**CCC/N=C\c1ccc(Cl)cc1**
1. CC/C=N\C=C1\C=CC(Cl)=CC1; activation energy 48.8 kcal/mol